Calculated barriers (gas phase, electronic energies; relative to separate molecules)

C/N=C/N(C)N.O=C(Cl)C1=NS1
→ C=N[C@@H](N(C)N)N1S[C@H]1C(=O)Cl: Ea = 90 ± 4 kJ/mol  (addition)
→ C/N=C/N(C)NC(O)(Cl)C1=NS1: Ea = 98 ± 4 kJ/mol  (addition)

* * *

C#CNN1CN(C)C1
→ C[N+]12C=[C-]NN(C1)C2: Ea = 127 ± 2 kJ/mol  (ring closure (ring of 6))
→ C=C=N.CN1C=NC1: Ea = 147 ± 2 kJ/mol
→ C#CNN=C.C=NC: Ea = 183 ± 9 kJ/mol  (retro-[2+2] cycloaddition)

* * *

CCC1(NC=O)CO1
→ CCC(=O)COC=N: Ea = 164 ± 2 kJ/mol
→ CC/C(CO)=N\C=O: Ea = 175 ± 2 kJ/mol
→ CCC(C=O)NC=O: Ea = 194 ± 2 kJ/mol
→ CCC1(/N=C/O)CO1: Ea = 196 ± 2 kJ/mol  ([1,3] hydrogen shift)
→ CC/C(CO)=N/C=O: Ea = 213 ± 2 kJ/mol
→ C/C=C1\CO1.N=CO: Ea = 295 ± 2 kJ/mol
→ CCC1(NC=O)[CH-][OH+]1: Ea = 299 ± 2 kJ/mol  ([1,2] hydrogen shift)

* * *

C=NOC(N)F.CC(=C=N)SS
→ C[C@@](C#N)(CNO[C@@H](N)F)SS: Ea = 54 ± 4 kJ/mol  (addition)
→ C=NO[C@@H](F)N[C@@H](C)SS.[C-]#[NH+]: Ea = 355 ± 4 kJ/mol

* * *

CCC(=C=NC(=O)Br)N(O)S
→ Br.CCC1=C(N=C=O)ON1S: Ea = 87 ± 3 kJ/mol  (loss of hydrogen bromide)
→ CCC(/C=N/C(=O)Br)=[N+](/[O-])S: Ea = 105 ± 3 kJ/mol  ([1,4] hydrogen shift)
→ CCC(=C=NC(=O)Br)N=S.O: Ea = 177 ± 3 kJ/mol  (loss of water)
→ CC/C(C#N)=N/S.O=C(O)Br: Ea = 193 ± 3 kJ/mol

* * *

C=CC1NN1.CN(S)C1CO1
→ CN(SCCC1NN1)C1CO1: Ea = 139 ± 4 kJ/mol  (addition)
→ C[C@@H](SN(C)[C@H]1CO1)C1NN1: Ea = 148 ± 4 kJ/mol  (addition)

* * *

C=N/C(Cl)=N\C(C)(O)Cl
→ C/C(Cl)=N\C(Cl)=N/CO: Ea = 143 ± 3 kJ/mol  ([1,5] shift of a group)
→ CC1(Cl)N=C(Cl)NCO1: Ea = 207 ± 3 kJ/mol
→ CC/N=C(Cl)\N=C(/O)Cl: Ea = 284 ± 3 kJ/mol  ([1,5] shift of a group)

* * *

CC#C[C@@H](OCC)O[C@@H](O)Cl
→ CC#CC(OC=O)OCC.Cl: Ea = 97 ± 3 kJ/mol  (loss of hydrogen chloride)
→ CC=C=COC(O)Cl.CC=O: Ea = 196 ± 3 kJ/mol  (loss of acetaldehyde)
→ CC#CC(O)OCC.O=CCl: Ea = 197 ± 3 kJ/mol
→ CCO[C@@H]1C=C(C)O[C@@H](Cl)O1: Ea = 325 ± 3 kJ/mol